Isomers by computed energy, kcal/mol (gas phase, electronic energies; best shapes found; ±0.6 kcal/mol)

| isomer | energy |
|---|---|
| CC[C@]1(CCl)S[C@@H]1C | 0.0 |
| CC/C(CCl)=C(\C)S | 5.1 |
| CC/C(=C\Cl)C(C)S | 6.2 |
| C/C=C(\CCl)C(C)S | 6.3 |
| C/C=C(/CCl)C(C)S | 7.1 |
| CC/C(=C/Cl)C(C)S | 7.3 |
| C=CC(S)(CC)CCl | 9.6 |

| isomer | energy |
|---|---|
| CC/C(C)=C1/CNCC1C | 0.0 |
| C=C(C)/C(CN)=C(/C)CC | 10.6 |
| CC/C(C)=C1/CNC1(C)C | 15.2 |

| isomer | energy |
|---|---|
| CC(=O)C(C)=C=C=S | 0.0 |
| CC1=C(C)C(=C=S)O1 | 25.8 |
| C=C=C(C)OC#CS | 55.9 |

| isomer | energy |
|---|---|
| C=C(C)C(=N/C)/C(C)=C\C | 0.0 |
| C=C/C(C)=C1\C(C)CN1C | 11.6 |
| C/C=C(/C)C1=C(C)CN1C | 16.2 |
| C=NCC(C)=C=C(C)CC | 18.7 |